Loss of carbon dioxide, calculated reaction energy (gas phase, electronic energies; products apart; closed-shell steps only; from a machine-learned potential)

(reaction energy; kJ/mol)
- C=C(C)[C@]1(C(=O)O)O[C@H]1C → CC(C)=C1OC1C.O=C=O: -6 ± 2
- C/[O+]=C(/CC(=O)O)O[B-](F)(F)F → C/[O+]=C(/C)O[B-](F)(F)F.O=C=O: -40 ± 4
- C=C(C)[C@]1(C(=O)O)O[C@H]1C → C=C(C)[C@@H]1O[C@H]1C.O=C=O: -31 ± 2
- O=C(O)[C@]12C[C@H]([SiH2]S1)[C@@H]2F → F[C@@H]1[C@H]2C[C@@H]1[SiH2]S2.O=C=O: -26 ± 3
- C[C@H](N)[C@H](C)C(=O)O → CCC(C)N.O=C=O: -13 ± 2